Isomers by computed energy, kJ/mol (electronic energies, gas phase; best shapes found; ±3 kJ/mol)

C/[O+]=C/c1ccc(F)cc1 < C/[O+]=C\c1ccc(F)cc1 < [OH+]=CCc1ccc(F)cc1 < OC[CH+]c1ccc(F)cc1 < [OH+]=C/C=C1/C=CC(F)=CC1
0, 22, 26, 39, 62

CN[C@@H]1BS[C@H](F)[C@@H](C)[C@@H]1C < CCC(C)C1[BH-](C(F)=S)[NH+]1C < CC[C@H](C)[C@H](NC)B1S[C@H]1F < CC[BH-](C(F)=S)C(C)/C=[NH+]\C < CC[C@H](C)[C@@H](BC(F)=S)NC
0, 57, 79, 138, 144

OPC1(F)C=CSS1 < OP1[C@H]2CSS[C@]21F < OPS/C(F)=C\C=S < OPC(C=S)C(F)=S
0, 2, 29, 59

CC(=N)C(C)C(C)C < C/C(=C\CN)C(C)C < CC(C)[C@H](C)[C@H]1CN1 < [CH2-]/[NH+]=C\C(C)C(C)C < [CH2-]/[NH+]=C/C(C)C(C)C
0, 44, 86, 174, 185